[1,3] hydrogen shift: 15 computed examples (electronic energies, gas phase; closed-shell steps only; from a machine-learned potential)

(barrier; kcal/mol)
- CC(=O)NC(CN(C)C)N=O → CC(=O)[NH2+]C([CH-]N(C)C)N=O: 83.4 ± 0.8
- C=CCC(C)(C)C(=C)N → C=CCC(C)(C)C(C)=N: 63.1 ± 0.6
- N#CC(CC(N)=O)N=O → N#CC(CC(=N)O)N=O: 47.5 ± 0.6
- CC(C)CC(C=O)N=O → CC(C)C/C(C=O)=N/O: 49.6 ± 0.7
- CCN(C)C(C)=N → C=C(N)N(C)CC: 62.2 ± 0.5
- CC(=O)OBCC(=O)O → CC(=O)OBC=C(O)O: 60.7 ± 0.6
- COCCC(N=O)[N+](=O)[O-] → COCC/C(N=O)=[N+](\[O-])O: 55.9 ± 0.7
- CC(N=O)c1cccs1 → C/C(=N\O)c1cccs1: 61.8 ± 0.6
- BCS(C)=O → BC[S+]([CH2-])O: 50.6 ± 0.4
- N#CC(CC(F)F)N=O → N#C/C(CC(F)F)=N/O: 62.6 ± 0.6
- CC(N=O)C1CCC1 → C/C(=N/O)C1CCC1: 65.6 ± 0.6
- CC(=O)NC(CCC#N)N=O → CC(=O)N/C(CCC#N)=N/O: 68.4 ± 0.8
- BCS(C)=O → [BH2-]=C[S+](C)O: 33.8 ± 0.4
- BCC=O → [BH3-]CC#[O+]: 25.6 ± 0.3
- CC(=O)CC(C)N=O → C=C(O)CC(C)N=O: 70.7 ± 0.6